[1,4] hydrogen shift: 12 computed examples (gas phase, electronic energies; closed-shell steps only)

reaction energy, barrier in eV
- CC/C(O)=C(\CC)N(C)O → CC/C([O-])=C(\CC)[NH+](C)O: 0.65 ± 0.03, 0.69 ± 0.03
- C=C(C(=O)F)N(C)O → C/C(C(=O)F)=[N+](/C)[O-]: -0.36 ± 0.02, 1.31 ± 0.02
- C=C(NN)C(C)(C)C(C)F → C/C(=[NH+]\[NH-])C(C)(C)C(C)F: 0.51 ± 0.03, 1.85 ± 0.03
- C=CN(C)C(=C)N → C=C(N)/[N+]([CH2-])=C/C: 1.39 ± 0.02, 2.31 ± 0.02
- CC1=C(N)SNC1 → CC1CN=S=C1N: 0.96 ± 0.02, 2.32 ± 0.02
- O=CC(=O)C1NN1 → [O-]/C=C(/O)C1N=[NH+]1: 1.89 ± 0.09, 2.34 ± 0.09
- C=C/C(=C/C)OCCl → C=C[C-](CC)/[O+]=C/Cl: 1.88 ± 0.09, 2.53 ± 0.02
- CCNN(C)C#CC(N)F → CC/N=[N+](C)/[C-]=C/C(N)F: 0.73 ± 0.03, 2.67 ± 0.03
- NN1CC=C1C(=O)CCl → N=[N+]1CC/C1=C(\[O-])CCl: -0.20 ± 0.03, 2.78 ± 0.03
- CP1NCC=C1Cl → CP1=NCCC=1Cl: 1.77 ± 0.02, 3.32 ± 0.02
- NSC1=NC1Cl → N=[S+][C-]1NC1Cl: 1.44 ± 0.02, 3.59 ± 0.09
- CC1=[NH+]CC(=N)O1 → CC1=NCC(=[NH2+])O1: -0.13 ± 0.02, 4.72 ± 0.02